Calculated reactions, lowest barriers found (gas phase, electronic energies; reactants and products apart; from a machine-learned potential)

Reactant: C=C=C(S)C=C.C=CCC
Product: C=CC(=S)C(=C)C(C)CC
Barrier: 101 ± 3 kJ/mol
Reaction energy: -174 ± 3 kJ/mol

Reactant: C=C=C(S)C=C.C=CCC
Product: C=C=C(S)C(C)C/C=C\C
Barrier: 147 ± 3 kJ/mol
Reaction energy: -101 ± 3 kJ/mol

Reactant: C=C=C(S)C=C.C=CCC
Product: C#CC(S)(C=C)CCCC
Barrier: 163 ± 3 kJ/mol
Reaction energy: -73 ± 3 kJ/mol

Reactant: C=C=C(S)C=C.C=CCC
Product: C#C[C@@](S)(C=C)[C@H](C)CC
Barrier: 168 ± 3 kJ/mol
Reaction energy: -76 ± 3 kJ/mol

---

Reactant: C=C(C)CC=C=O.CCO
Product: CCOC(C)(C)CC=C=O
Barrier: 208 ± 2 kJ/mol
Reaction energy: -80 ± 2 kJ/mol

Reactant: C=C(C)CC=C=O.CCO
Product: CCOCC(C)CC=C=O
Barrier: 247 ± 2 kJ/mol
Reaction energy: -64 ± 2 kJ/mol

---

Reactant: CC/C(CO)=N\N
Product: CCC1(NN)CO1
Barrier: 219 ± 2 kJ/mol
Reaction energy: +92 ± 2 kJ/mol

Reactant: CC/C(CO)=N\N
Product: C.C=C(CO)N=N
Barrier: 315 ± 2 kJ/mol
Reaction energy: +109 ± 2 kJ/mol

Reactant: CC/C(CO)=N\N
Product: C=C(CC)N=N.O
Barrier: 341 ± 9 kJ/mol
Reaction energy: +69 ± 2 kJ/mol

Reactant: CC/C(CO)=N\N
Product: CC.[NH-][N+]#CCO
Barrier: 366 ± 2 kJ/mol
Reaction energy: +202 ± 2 kJ/mol

Reactant: CC/C(CO)=N\N
Product: C=O.CC/C=N\N
Barrier: 421 ± 2 kJ/mol
Reaction energy: +102 ± 2 kJ/mol

---

Reactant: COC(=O)CC=C=O.Oc1ccccc1
Product: COC(=O)C[C@@H]1C(=O)[C@]2(O)C=C[C@H]1C=C2
Barrier: 173 ± 3 kJ/mol
Reaction energy: -30 ± 3 kJ/mol